Calculated reaction path (gas phase, electronic energies; machine-learned potential, ±0.5 kcal/mol)

CC1(CC=O)CCO1 → C/C(=C/C=O)CCO

18
reactant, positions in Å
C -0.7 1.8 -0.3
C -0.2 0.4 -0.1
C 1.2 0.2 -0.7
C 1.8 -1.2 -0.6
O 1.4 -2.1 0.0
C -0.5 -0.2 1.3
C -1.4 -1.2 0.5
O -1.1 -0.6 -0.7
H -0.7 2.0 -1.4
H 0.0 2.5 0.2
H -1.7 1.9 0.1
H 1.2 0.5 -1.7
H 1.9 0.9 -0.2
H 2.8 -1.3 -1.2
H -1.0 0.5 1.9
H 0.3 -0.7 1.8
H -2.5 -1.1 0.8
H -1.1 -2.2 0.6

18
transition state, 50.5 kcal/mol above the reactant
C -0.4 2.0 -0.0
C -0.1 0.5 0.0
C 1.1 0.1 -0.7
C 2.0 -1.0 -0.4
O 1.7 -1.9 0.5
C -0.6 -0.3 1.2
C -1.3 -1.2 0.2
O -1.1 -0.3 -0.9
H -0.2 2.4 -1.0
H 0.2 2.5 0.7
H -1.5 2.1 0.3
H -0.0 -0.5 -1.4
H 1.6 0.9 -1.3
H 2.9 -1.1 -0.9
H -1.3 0.2 1.8
H 0.2 -0.8 1.8
H -2.4 -1.4 0.4
H -0.9 -2.2 0.0

18
product, -8.8 kcal/mol relative to the reactant
C -0.2 2.0 -0.2
C 0.3 0.6 0.1
C 1.5 0.2 -0.4
C 2.2 -1.0 -0.1
O 1.7 -2.0 0.5
C -0.6 -0.2 1.0
C -1.4 -1.2 0.1
O -2.2 -0.6 -0.9
H 0.4 2.5 -0.9
H -0.3 2.6 0.7
H -1.2 1.9 -0.7
H -1.6 -0.5 -1.6
H 2.1 0.9 -1.0
H 3.2 -1.1 -0.4
H -1.3 0.4 1.5
H 0.0 -0.8 1.7
H -2.1 -1.8 0.8
H -0.7 -2.0 -0.3

Changing bonds at start, saddle and product (Å; atoms numbered as listed): C2-O8 1.45, 1.65, 2.93; C3-H12 1.09, 1.49, 3.44; O8-H12 2.72, 1.20, 0.96


N=C1SCNP/C1=C/F → C=NP/C(=C/F)C(N)=S

15
reactant, positions in Å
N -0.0 -1.4 2.0
C 0.2 -0.6 1.1
S 0.7 1.1 1.3
C -0.3 2.0 0.1
N -0.2 1.5 -1.3
P -0.6 -0.1 -1.7
C 0.2 -1.0 -0.3
C 0.8 -2.1 -0.7
F 1.4 -2.9 0.1
H 0.0 -0.9 2.9
H -1.4 1.9 0.4
H -0.0 3.0 0.2
H 0.7 1.8 -1.7
H -1.9 0.0 -1.1
H 0.8 -2.5 -1.8

15
transition state, 41.9 kcal/mol above the reactant
N 1.4 -0.3 1.1
C 0.1 -0.5 1.1
S -1.2 0.2 2.0
C 0.3 2.3 -0.6
N 0.6 1.1 -0.9
P -0.6 -0.1 -1.6
C -0.3 -1.2 -0.2
C -0.4 -2.5 -0.4
F -0.3 -3.4 0.5
H 1.6 0.2 2.0
H -0.7 2.8 -0.8
H 1.0 2.9 -0.0
H 1.4 0.7 -0.4
H -1.7 0.7 -1.1
H -0.7 -2.9 -1.4

15
product, 6.3 kcal/mol relative to the reactant
N 1.0 -0.0 1.5
C -0.2 -0.6 1.3
S -1.4 -0.7 2.4
C 0.6 2.4 -1.4
N 0.7 1.1 -1.2
P -0.7 0.1 -1.4
C -0.4 -1.1 -0.1
C -0.5 -2.4 -0.4
F -0.3 -3.3 0.5
H 1.2 0.4 2.4
H -0.3 2.9 -1.5
H 1.5 3.0 -1.3
H 1.6 0.1 0.7
H -1.7 0.9 -0.8
H -0.6 -2.7 -1.4

Changing bonds at start, saddle and product (Å; atoms numbered as listed): S3-C4 1.84, 3.66, 5.26; N5-H13 1.01, 1.06, 2.40; N1-H13 4.97, 1.80, 1.01